Calculated reaction energies (electronic energies, gas phase; reactants and products apart; from a machine-learned potential)

product, reaction energy (eV)

CSC(C)=C=C(C)Br
CC#CC(C)(Br)SC	0.17 ± 0.02  ([1,3] shift of a group)
Br.C=C(C#CC)SC	0.93 ± 0.03  (loss of hydrogen bromide)
C=S.CC#CC(C)Br	1.31 ± 0.02

C=NC(N)(C(=O)O)C(=O)F
C=N/C(N)=C(\O)F.O=C=O	0.25 ± 0.03  (loss of carbon dioxide)
C#N.[NH3+]/C(C(=O)O)=C(/[O-])F	0.72 ± 0.03  (loss of hydrogen cyanide)
NC1=NCOC1(O)C(=O)F	-0.17 ± 0.03
C#N.NC(C(=O)F)=C(O)O	0.36 ± 0.03  (loss of hydrogen cyanide)
C/N=C(\N)C(=O)F.O=C=O	-0.89 ± 0.03  (loss of carbon dioxide)
C=NC(=N)C(=O)F.O.[C-]#[O+]	1.33 ± 0.03

C1=NC=NNC1.S=C=C1NP1
[S-]/C(=C1/NP1)C1C[NH+]=NC=N1	-0.30 ± 0.09  (addition)
[S-]/C(=C1\NP1)C1C[NH+]=NC=N1	-0.26 ± 0.09  (addition)

CC1=C(N=S)[C@](C)(N=O)[C@@H]1Cl
CC(=C\Cl)/C(N=S)=C(/C)N=O	-0.44 ± 0.09  (ring opening)
C=C1/C(=N\S)[C@](C)(N=O)[C@@H]1Cl	-0.50 ± 0.09  ([1,5] hydrogen shift)
CC1=C=NSO/N=C(\C)C1Cl	-0.17 ± 0.09  ([3,3] sigmatropic shift)